Easiest reactions found, calculated (gas phase, no zero-point energy; relative to the pair in contact; products in contact)

reaction, barrier, reaction energy (kcal/mol)
CC(=O)[O-].S=C=NCc1ccco1 >> CC(=O)O/C([S-])=N\Cc1ccco1  7.8 ± 0.9  2.1 ± 0.9
CC(=O)[O-].S=C=NCc1ccco1 >> CC(=O)OCc1ccco1.N#C[S-]  17.3 ± 0.9  -11.7 ± 0.9
CC(=O)[O-].O=CCN=C=S >> CC(=O)O.[O-]/C=C/N=C=S  7.3 ± 0.7  -6.9 ± 0.7
CC(=O)[O-].O=CCN=C=S >> CC(=O)O/C([S-])=N\CC=O  9.0 ± 0.7  4.5 ± 0.7
CC(=O)[O-].O=CCN=C=S >> CC(=O)OCC=O.N#C[S-]  19.4 ± 0.7  -12.0 ± 0.7
CC#[O+].OCN=C=S >> CC(=O)N(C#[S+])CO  0.7 ± 0.6  -9.1 ± 0.6
CN(C)CN=C=S.[NH4+] >> C=[N+](C)C.N.N=C=S  8.6 ± 0.6  -5.2 ± 0.6
S=C=NCc1ccco1.[NH4+] >> N.[SH+]=C=NCc1ccco1  23.5 ± 0.7  21.4 ± 0.7
CN=C=S.[NH4+] >> CNC([NH3+])=S  18.6 ± 0.4  4.8 ± 0.3
CN=C=S.[NH4+] >> CN=C=[SH+].N  20.0 ± 0.4  17.9 ± 0.4